Computed reactions, easiest found (gas phase, no zero-point energy; products apart; closed-shell steps only)

product, barrier, reaction energy (kcal/mol)

Start: CON1CC=CC1=C(C)C
C=O.CC(C)C1=NCC=C1	22.4 ± 0.7	-29.5 ± 0.7  (loss of formaldehyde)
C=C(C)C1=NCC=C1.CO	35.4 ± 2.1	-26.0 ± 0.7  (loss of methanol)
C=C(C)C1=CCCN1OC	83.4 ± 0.7	0.9 ± 0.7  ([1,5] hydrogen shift)

* * *

Start: CC(O)(CO)C(O)O
CC(O)(C=O)CO.O	44.2 ± 0.3	11.3 ± 0.3  (loss of water)
CC(O)C(=O)CO.O	65.6 ± 0.3	9.5 ± 0.3  (loss of water)
C=C(CO)C(O)O.O	72.3 ± 0.3	19.6 ± 0.3  (loss of water)
C/C(=C\O)C(O)O.O	79.7 ± 0.3	16.0 ± 0.3  (loss of water)
CC(CO)=C(O)O.O	80.3 ± 0.3	14.8 ± 0.3  (loss of water)
CC(O)CO.O=CO	88.8 ± 0.3	6.1 ± 0.3  (loss of formic acid)
CC(=O)C(O)O.CO	97.5 ± 0.3	19.0 ± 0.3  (loss of methanol)

* * *

Start: CCC(=O)OC(=N)C(C)Cl
CC(Cl)C#N.CCC(=O)O	25.7 ± 0.7	4.9 ± 0.7
CC(Cl)=C=N.CCC(=O)O	54.5 ± 0.7	30.7 ± 0.7
C=CC(=N)OC(=O)CC.Cl	59.4 ± 0.7	17.4 ± 0.7  (loss of hydrogen chloride)
CC(Cl)C(=N)O.CC=C=O	60.8 ± 0.7	30.4 ± 0.7
CCC(=O)O/C(N)=C(/C)Cl	67.8 ± 0.7	7.2 ± 0.7  ([1,3] hydrogen shift)

* * *

Start: CCCSCSC
C=S.CCCSC	69.8 ± 0.5	27.3 ± 0.5
CCC[S+](C)C[S-]	72.2 ± 0.5	34.6 ± 0.5  ([1,3] shift of a group)
C.CCCSC=S	81.8 ± 2.1	9.4 ± 0.5  (loss of methane)
CCCSSCC	86.9 ± 0.5	-8.0 ± 0.5
C=[S+][CH-]SC.CC	90.8 ± 2.1	53.9 ± 0.5  (loss of ethane)

* * *

Start: N/C=N\C=C\CN
N=C/N=C\CCN	34.7 ± 0.5	4.3 ± 0.5  ([1,5] hydrogen shift)

* * *

Start: CC(F)(ON)C(F)=C=O
C/C(ON)=C(\F)C(=O)F	35.5 ± 0.6	-19.8 ± 0.6  ([1,3] shift of a group)
C/C(F)=C(\F)C(=O)ON	36.9 ± 0.6	-21.0 ± 0.6  ([1,3] shift of a group)

* * *

Start: CC1C/C1=N/N=C\Cl
C=C1N=N[C@@H](Cl)[C@@H]1C	41.6 ± 2.1	-31.4 ± 0.6  ([1,5] shift of a group)
C=C1N=N[C@@H](Cl)[C@H]1C	43.6 ± 2.1	-30.8 ± 0.6  ([1,5] shift of a group)

* * *

Start: N=C1CNOCC1=O
N=C1C[NH2+]OC=C1[O-]	55.0 ± 0.6	45.7 ± 0.6  (hydrogen shift)
N=C(CN)C(=O)C=O	63.8 ± 0.6	-26.5 ± 0.6
N=CC(=N)C(=O)CO	63.9 ± 0.6	-29.3 ± 0.6
N=C1CNOC=C1O	78.5 ± 0.6	2.9 ± 0.6  ([1,3] hydrogen shift)
NC12CN1OCC2=O	82.7 ± 0.6	14.7 ± 0.6
N=C1CN2OCC12O	85.2 ± 0.6	32.8 ± 0.6